Easiest computed reactions found for COC(=O)/C=C/CF, by partner (gas phase, no zero-point energy; reactants and products apart; closed-shell steps only; from a machine-learned potential, ±3 kJ/mol)

- silane → CO/C(=C/CCF)O[SiH3] (barrier 147 kJ/mol, reaction energy -113 kJ/mol)
- formic acid → COC(=O)CC(CF)OC=O (barrier 139 kJ/mol, reaction energy -61 kJ/mol)
- dimethylamine → CO/C([O-])=C/C(CF)[NH+](C)C (barrier 45 kJ/mol, reaction energy 24 kJ/mol)
- N,N-dimethylvinylamine → COC(=O)C(C[C]N(C)C)CCF (barrier 262 kJ/mol, reaction energy 35 kJ/mol)
- methylenetrimethylphosphorane → C=CC(CP(C)(C)(C)F)C(=O)OC (barrier 61 kJ/mol, reaction energy -198 kJ/mol)
- boron trifluoride → CO/C(=C/C(F)CF)OB(F)F (barrier 117 kJ/mol, reaction energy 81 kJ/mol)
- methylborane → CBC(CCF)C(=O)OC (barrier -12 kJ/mol, reaction energy -159 kJ/mol)
- ozone → COC(=O)[C@@H]1OOO[C@H]1CF (barrier 27 kJ/mol, reaction energy -214 kJ/mol)
- trimethylamine → CN(C)C(=O)/C=C/CF.COC (barrier 372 kJ/mol, reaction energy 23 kJ/mol)